Computed reactions, easiest found (gas phase, electronic energies; relative to separate molecules; closed-shell steps only; machine-learned potential)

**C=CC=C.NC[SiH3]**
* C/C=C\C[SiH2]CN, reaction energy -31.7 ± 0.5 kcal/mol, barrier 32.6 ± 0.5 kcal/mol  (addition)
* C=CCCNC[SiH3], reaction energy -14.9 ± 0.5 kcal/mol, barrier 48.1 ± 0.5 kcal/mol  (addition)
* C=CC(C)NC[SiH3], reaction energy -16.9 ± 0.5 kcal/mol, barrier 52.6 ± 0.5 kcal/mol  (addition)
* C/C=C/C[SiH2]CN, reaction energy -31.0 ± 0.5 kcal/mol, barrier 53.5 ± 0.5 kcal/mol  (addition)
* C=CC(C)[SiH2]CN, reaction energy -27.8 ± 0.5 kcal/mol, barrier 56.0 ± 0.5 kcal/mol  (addition)
* C/C=C/CNC[SiH3], reaction energy -16.2 ± 0.5 kcal/mol, barrier 60.7 ± 0.5 kcal/mol  (addition)
* C=CCC[SiH2]CN, reaction energy -27.4 ± 0.5 kcal/mol, barrier 60.8 ± 0.5 kcal/mol  (addition)

* * *

**C=CC=C.NCc1ccc(F)cc1**
* NCC1=CC=C(F)[C@@H]2CC=CC[C@H]12, reaction energy -10.0 ± 0.9 kcal/mol, barrier 40.0 ± 1.0 kcal/mol  ([4+2] cycloaddition)

* * *

**C=C/C=C/OC.CC(=O)CCN**
* COC=C=CCC(C)(O)CCN, reaction energy 8.4 ± 0.8 kcal/mol, barrier 52.1 ± 0.8 kcal/mol  (addition)
* C=CC(COC)OC(=C)CCN, reaction energy 6.1 ± 0.8 kcal/mol, barrier 53.0 ± 0.8 kcal/mol  (addition)

* * *

**C=C/C=C/OC.NCC=O**
* COC/C=C\CC(=O)CN, reaction energy -19.6 ± 0.7 kcal/mol, barrier 37.4 ± 0.7 kcal/mol  (addition)

* * *

**C=C/C=C/OC.NCC1CO1**
* CO/C=C/CCNCC1CO1, reaction energy -9.1 ± 0.8 kcal/mol, barrier 57.0 ± 0.8 kcal/mol  (addition)
* CO/C=C/[C@@H](C)NC[C@@H]1CO1, reaction energy -13.7 ± 0.8 kcal/mol, barrier 59.4 ± 0.8 kcal/mol  (addition)
* CO[C@@H]1C=CC[C@H](CN)CO1, reaction energy -42.5 ± 0.8 kcal/mol, barrier 61.3 ± 0.8 kcal/mol

* * *

**C=C/C=C\OC.NCOC(F)(F)F**
* CO/C=C\CCNCOC(F)(F)F, reaction energy -13.9 ± 0.9 kcal/mol, barrier 61.6 ± 0.9 kcal/mol  (addition)
* CO/C=C\[C@@H](C)[C@H](N)OC(F)(F)F, reaction energy -23.9 ± 0.9 kcal/mol, barrier 93.5 ± 0.9 kcal/mol  (addition)

* * *

**C=C/C=C\OC.NCC=O**
* CO[C@@H]1C=CC[C@@H](CN)O1, reaction energy -30.9 ± 0.7 kcal/mol, barrier 23.2 ± 0.7 kcal/mol  ([4+2] cycloaddition)
* C=CCC(NCC=O)OC, reaction energy -17.6 ± 0.7 kcal/mol, barrier 51.1 ± 0.7 kcal/mol  (addition)

* * *

**C=C/C=C/OC.CP(C)CN**
* CO/C=C/CCNCP(C)C, reaction energy -13.2 ± 0.8 kcal/mol, barrier 56.2 ± 0.8 kcal/mol  (addition)
* CO/C=C/C(CN)CP(C)C, reaction energy -21.9 ± 0.8 kcal/mol, barrier 71.2 ± 0.8 kcal/mol
* CO/C=C/[C@@H](C)[C@@H](N)P(C)C, reaction energy -21.6 ± 0.8 kcal/mol, barrier 89.9 ± 0.8 kcal/mol  (addition)

* * *

**C=C/C=C\OC.CCN**
* CCNCC/C=C\OC, reaction energy -13.6 ± 0.6 kcal/mol, barrier 48.3 ± 0.6 kcal/mol  (addition)

* * *

**C=C/C=C\OC.CN**
* CNCC/C=C\OC, reaction energy -14.3 ± 0.6 kcal/mol, barrier 51.2 ± 0.6 kcal/mol  (addition)
* CNC(C)/C=C\OC, reaction energy -16.2 ± 0.6 kcal/mol, barrier 52.7 ± 0.6 kcal/mol  (addition)

* * *

**C=C/C=C/OC.CC(=O)OCN**
* CO[C@@H]1C=CC[C@@](C)(OCN)O1, reaction energy -6.9 ± 0.8 kcal/mol, barrier 36.0 ± 0.8 kcal/mol  ([4+2] cycloaddition)
* C/C=C\C(CC(=O)OCN)OC, reaction energy -16.1 ± 0.8 kcal/mol, barrier 53.4 ± 0.9 kcal/mol  (addition)
* COC/C=C\CCC(=O)OCN, reaction energy -12.0 ± 0.8 kcal/mol, barrier 64.8 ± 2.2 kcal/mol  (addition)

* * *

**C=CC(=C)OC.NC[SiH3]**
* C/C=C(\C[SiH2]CN)OC, reaction energy -29.6 ± 0.6 kcal/mol, barrier 33.9 ± 0.6 kcal/mol  (addition)
* CO/C(C)=C/CNC[SiH3], reaction energy -15.7 ± 0.6 kcal/mol, barrier 34.7 ± 0.6 kcal/mol  (addition)
* CO/C(C)=C\C[SiH2]CN, reaction energy -28.7 ± 0.6 kcal/mol, barrier 50.1 ± 0.6 kcal/mol  (addition)
* C/C=C(/C[SiH2]CN)OC, reaction energy -29.0 ± 0.6 kcal/mol, barrier 51.0 ± 0.6 kcal/mol  (addition)
* C=CC(C)(NC[SiH3])OC, reaction energy -15.1 ± 0.6 kcal/mol, barrier 59.3 ± 0.6 kcal/mol  (addition)